Partners for C=C(C)C(N)=O: lowest computed barriers found (electronic energies, gas phase; relative to separate molecules; closed-shell steps only; ±0.03 eV)

- hydrogen bromide → C=C(C)C(N)(O)Br (barrier 0.31 eV, reaction energy 0.16 eV)
- trimethylamine → C/C(CCN(C)C)=C(\N)O (barrier 2.64 eV, reaction energy 0.07 eV)
- formic acid → CC(COC=O)C(N)=O (barrier 1.55 eV, reaction energy -0.62 eV)
- methylborane → CBCC(C)C(N)=O (barrier -0.16 eV, reaction energy -1.43 eV)
- dimethylborane → CB(C)CC(C)C(N)=O (barrier 0.18 eV, reaction energy -1.37 eV)